Loss of hydrogen bromide, calculated barrier (gas phase, electronic energies; relative to separate molecules; closed-shell steps only; from a machine-learned potential)

barrier in kcal/mol
NC(=O)OC(Cl)CBr → Br.C=C(Cl)OC(N)=O: 71 ± 1
C#N.OCBr → Br.C=O.[C-]#[NH+]: 34 ± 1
C=C(C)C(C)(Br)OC → Br.C=C(C)C(=C)OC: 26 ± 1
C/C=C/OCCBr → Br.CC1=COCC1: 67 ± 1
C[C@@]1(Br)COC[C@@H]1O → Br.CC1COCC1=O: 48 ± 1
C=C1C[C@@H](Cl)[C@]1(Cl)Br → Br.C=C1CC(Cl)=C1Cl: 50 ± 2
O=C1CC=C(C(=O)Br)S1 → Br.O=C=C1C=CC(=O)S1: 53 ± 1
C[C@@H](CN)[C@](O)(Br)CC#N → Br.CC(CN)C(=O)CC#N: 36 ± 1
S=C(Br)C1=CCOC1 → Br.S=C=C1C=COC1: 51 ± 1
CC1(C)COC(Br)=C1N → Br.CC1(C)CO[C]C1=N: 60 ± 1
C=CN(C)/C(O)=C/CBr → Br.C=CC(=O)N(C)C=C: 5 ± 1
C[C@@H]1C2=C1[C@@](Br)(CCl)CC2 → Br.CC1C2=C1/C(=C/Cl)CC2: 40 ± 1